Calculated reactions, lowest barriers found (gas phase, electronic energies; products apart; closed-shell steps only; from a machine-learned potential)

From CCNO[C@@H](O)[C@@H](C)F
1. CC(F)C=O.CCNO; reaction energy 0.76 ± 0.03 eV, activation energy 2.11 ± 0.03 eV
2. CC(F)C(O)O.CC=N; reaction energy -0.94 ± 0.03 eV, activation energy 2.55 ± 0.03 eV
3. C=CC(O)ONCC.F; reaction energy 0.77 ± 0.03 eV, activation energy 2.84 ± 0.03 eV
4. CCNO/C=C(\C)F.O; reaction energy 0.99 ± 0.03 eV, activation energy 3.08 ± 0.03 eV

From CO/C(CS(C)(=O)=O)=N/CNC(C)=O
1. CO/C(CS(C)(=O)=O)=N/C/N=C(\C)O; reaction energy 0.67 ± 0.04 eV, activation energy 2.27 ± 0.04 eV
2. C=S(=O)(O)C/C(=N\CNC(C)=O)OC; reaction energy 2.05 ± 0.04 eV, activation energy 2.82 ± 0.04 eV
3. CO/C(CS(C)(=O)=O)=N/C=N.C[C]O; reaction energy 3.70 ± 0.04 eV, activation energy 4.03 ± 0.04 eV
4. C.CO/C(C=S(=O)=O)=N/CNC(C)=O; reaction energy 1.85 ± 0.04 eV, activation energy 4.19 ± 0.10 eV

From C/N=C(/CNC(C)=O)OC
1. CNC1(OC)CN=C(C)O1; reaction energy 0.27 ± 0.03 eV, activation energy 1.54 ± 0.03 eV
2. C.C=NC(=O)CNC(C)=O; reaction energy 0.06 ± 0.03 eV, activation energy 3.13 ± 0.03 eV

From CON1CC(C(C)=S)C1=N
1. CON(C#N)C/C=C(\C)S; reaction energy 0.07 ± 0.03 eV, activation energy 1.47 ± 0.03 eV